[1,3] hydrogen shift: 6 computed examples (electronic energies, gas phase; closed-shell steps only; from a machine-learned potential)

barrier in kcal/mol
OC1=C(Br)CO1 | O=C1OCC1Br | 61.0 ± 0.4
C=CNC(C=C)C(F)(F)F | C=CC(/N=C/C)C(F)(F)F | 63.7 ± 0.7
S=C=C=CS | S=C=CC=S | 31.1 ± 0.3
C=CCN/C=C/O | C=CC/N=C/CO | 62.7 ± 0.5
C/C=C1\C(O)=NC1O | C/C=C1\C(=O)NC1O | 49.1 ± 0.6
C=C[C@@H](C)N/C=C/[C@@H]1CO1 | C=C[C@@H](C)/N=C/C[C@@H]1CO1 | 64.6 ± 0.7